Computed barriers and reaction energies (gas phase, electronic energies; reactants and products apart; closed-shell steps only)

reactant: C1SNC(=[S:3])[CH2:4]1.CN(C)[C:2](Br)=[CH2:1]
product: CN(C)[C:2](Br)([CH3:1])[S:3]C1=[CH:4]CSN1
bonds: broken C4–H5; formed C1–H5, C2–S3
barrier: 29 ± 1 kcal/mol
reaction energy: -12 ± 1 kcal/mol

reactant: C1SNC(=[S:3])[CH2:4]1.CN(C)[C:2](Br)=[CH2:1]
product: CN(C)[CH:2](Br)[CH2:1][S:3]C1=[CH:4]CSN1
bonds: broken C4–H5; formed C1–S3, C2–H5
barrier: 35 ± 1 kcal/mol
reaction energy: -15 ± 1 kcal/mol

reactant: CN(C)[C:2](Br)=[CH2:1].S=[C:3]1CCS[NH:4]1
product: CN(C)[C:2]1(Br)[CH2:1][NH:4]SCC[C:3]1=S
bonds: broken C3–N4; formed C1–N4, C2–C3
barrier: 59 ± 1 kcal/mol
reaction energy: -11 ± 1 kcal/mol

reactant: C1C[C:3](=[S:2])NS1.C=C(Br)N(C)[CH3:1]
product: C=C(Br)N(C)[CH2:1][C:3]1([SH:2])CCSN1
bonds: broken C1–H4; formed C1–C3, H4–S2
barrier: 68 ± 1 kcal/mol
reaction energy: -8 ± 1 kcal/mol

reactant: C[C@@:1]12N(O)[C@:4]1([SiH3])[CH2:3][C:2]2=O
product: C[C:1](N(O)[C:4]([SiH3])=[CH2:3])=[C:2]=O
bonds: broken C1–C4, C2–C3
barrier: 22 ± 1 kcal/mol
reaction energy: 2 ± 1 kcal/mol

reactant: C[C@@:1]12C(=O)C[C@:2]1([SiH3:3])[N:4]2O
product: C[C:1]1=[C:2]([N:4](O)[SiH3:3])CC1=O
bonds: broken C1–N4, C2–Si3; formed Si3–N4
barrier: 41 ± 2 kcal/mol
reaction energy: -25 ± 1 kcal/mol

reactant: C[C@@:1]12[C@@]([SiH3])(C[C:2]1=O)[N:3]2[OH:4]
product: C[C:1]1=[N:3]C1([SiH3])C[C:2](=O)[OH:4]
bonds: broken C1–C2, N3–O4; formed C2–O4
barrier: 45 ± 1 kcal/mol
reaction energy: -48 ± 1 kcal/mol

reactant: C[C@:1]12C(=[O:2])C[C@@]1([SiH3])[N:3]2[OH:4]
product: C[C:1]1=C([OH:2])CC1([SiH3])[N:3]=[O:4]
bonds: broken C1–N3, O4–H5; formed O2–H5
barrier: 54 ± 1 kcal/mol
reaction energy: 8 ± 1 kcal/mol

reactant: O=C1C[C@]2([SiH3])[C@@:2]1([CH3:1])[N:3]2O
product: O=C1CC([SiH3])([NH:3]O)[C:2]1=[CH2:1]
bonds: broken C1–H4, C2–N3; formed N3–H4
barrier: 61 ± 1 kcal/mol
reaction energy: -2 ± 1 kcal/mol

reactant: C[C@@H](O)[CH:3]([C@@H:1](C)[OH:2])[NH2:4]
product: CC(O)[CH2:3][C:1](C)=[O:2].[NH3:4]
bonds: broken C1–H5, O2–H6, C3–N4; formed C3–H5, N4–H6
barrier: 64 ± 1 kcal/mol
reaction energy: 0 ± 1 kcal/mol

reactant: C[C@@H](O)[CH:1](N)[C@@H:2](C)[OH:3]
product: CC(O)/[C:1](N)=[CH:2]/C.[OH2:3]
bonds: broken C1–H4, C2–O3; formed O3–H4
barrier: 76 ± 1 kcal/mol
reaction energy: 10 ± 1 kcal/mol

reactant: C[C@@H](O)C([NH2:1])[C@@H:2](C)O
product: C[C@@H](O)[C@H]([NH3+:1])[C-:2](C)O
bonds: broken C2–H3; formed N1–H3
barrier: 77 ± 1 kcal/mol
reaction energy: 65 ± 1 kcal/mol

reactant: C[C@@H](O)C(N)[C@@H:1](C)[OH:2]
product: C[C@@H](O)[C@@H](N)[C:1](C)=[O:2].[H:3][H:4]
bonds: broken C1–H3, O2–H4; formed H3–H4
barrier: 89 ± 1 kcal/mol
reaction energy: 21 ± 1 kcal/mol

reactant: Br[C@]12S[C@H]1[CH:2]=[CH:1]2.C[N:3]1C(=[S:5])[NH:4]1
product: C[N:3]1C(=[NH:4])[S:5][C@@H:2]2[C@@H]3S[C@]3(Br)[C@@H:1]21
bonds: broken N3–N4; formed C1–N3, C2–S5
barrier: 31 ± 2 kcal/mol
reaction energy: -99 ± 1 kcal/mol

reactant: C=C(CC)[CH:1]([OH:2])[CH2:3]N(C)C
product: C=C(CC)/[CH:1]=[CH:3]/N(C)C.[OH2:2]
bonds: broken C1–O2, C3–H4; formed O2–H4
barrier: 80 ± 1 kcal/mol
reaction energy: 6 ± 1 kcal/mol

reactant: C=C(CC)[CH:1]([OH:2])[CH2:3]N(C)C
product: C=C(CC)[CH:1]=[O:2].CN(C)[CH3:3]
bonds: broken C1–C3, O2–H4; formed C3–H4
barrier: 91 ± 1 kcal/mol
reaction energy: 13 ± 1 kcal/mol

reactant: C[BH2-]/[O+]=[CH:1]/[CH2:2]c1ccco1
product: C[BH2-]O[CH2:1]/[CH:2]=C1\C=CC=[O+]1
bonds: broken C2–H3; formed C1–H3
barrier: 46 ± 1 kcal/mol
reaction energy: 40 ± 1 kcal/mol

reactant: C[BH2-]/[O+:2]=C/[CH2:1][c:3]1occ[cH:4]1
product: C[BH2-][O+:2]1C=[CH:1][C@@H:3]2OC=C[C@H:4]12
bonds: broken C1–H5; formed O2–C4, C3–H5
barrier: 58 ± 1 kcal/mol
reaction energy: 14 ± 1 kcal/mol

reactant: C[BH2-]/[O+:2]=C/[CH2:1]c1ccco1
product: C[BH2-][OH+:2]/C=[CH:1]/c1ccco1
bonds: broken C1–H3; formed O2–H3
barrier: 69 ± 1 kcal/mol
reaction energy: 9 ± 1 kcal/mol

reactant: C[BH2-]/[O+]=C/[CH2:1]c1cc[cH:2]o1
product: C[BH2-]O/C=[CH:1]\C1=[O+][CH2:2]C=C1
bonds: broken C1–H3; formed C2–H3
barrier: 85 ± 1 kcal/mol
reaction energy: 2 ± 1 kcal/mol

reactant: C[BH2-]/[O+]=C/Cc1c[cH:1][cH:2][o:3]1
product: C[BH2-]/[O+]=C/CC(C=[C:1]=[CH2:2])=[O:3]
bonds: broken C1–H4, C2–O3; formed C2–H4
barrier: 91 ± 1 kcal/mol
reaction energy: 26 ± 1 kcal/mol